Computed reactions, easiest found (gas phase, electronic energies; ±0.8 kcal/mol)

From C=C=C1CCNC(=C)C1(C)N

| product | reaction energy (kcal/mol) | barrier (kcal/mol) |
|---|---|---|
| C=C(NCCC#CC)C(C)=N | +9.3 | 48.7 |
| C=C=NCC/C([C-]=C)=C(/C)[NH3+] | +79.2 | 81.5 |
| C=C=CCCNC(=C)C(C)=N | +13.0 | 93.3 |


From N[C@@]12OC[C@@H]1CON2C=O

| product | reaction energy (kcal/mol) | barrier (kcal/mol) |
|---|---|---|
| N=C1C(CO)CON1C=O | -11.8 | 34.2 |
| N[C@@]1(/N=C\O)OC[C@@H]1C=O | -27.9 | 57.1 |
| NC(=O)C1COC=NOC1 | -14.4 | 67.0 |